[R]CC(=O)NC ([1,3] hydrogen shift): calculated barriers against R (electronic energies, gas phase; lowest routes found)

R = trifluoromethoxy: CNC(=O)COC(F)(F)F → C/N=C(/O)COC(F)(F)F

barrier, reaction energy (kcal/mol)
R = tert-butyl, 44.8 ± 0.6, 13.3 ± 0.6
R = H, 45.0 ± 0.3, 13.2 ± 0.3
R = silyl, 45.1 ± 0.4, 13.1 ± 0.4
R = methyl, 45.3 ± 0.4, 13.6 ± 0.4
R = dimethylphosphino, 45.7 ± 0.6, 13.9 ± 0.6
R = ethyl, 45.7 ± 0.5, 13.7 ± 0.5
R = allyl, 46.0 ± 0.6, 14.2 ± 0.6
R = isopropyl, 46.0 ± 0.6, 13.6 ± 0.6
R = cyclopropyl, 46.1 ± 0.6, 14.2 ± 0.6
R = cyclobutyl, 46.2 ± 0.6, 13.7 ± 0.6
R = vinyl, 46.4 ± 0.5, 14.4 ± 0.5
R = chloromethyl, 46.4 ± 0.5, 14.4 ± 0.5
R = fluoromethyl, 46.4 ± 0.5, 14.4 ± 0.5
R = 4-pyridyl, 46.4 ± 0.8, 14.3 ± 0.8
R = cyanomethyl, 46.5 ± 0.6, 14.7 ± 0.6
R = isopropenyl, 46.5 ± 0.6, 14.5 ± 0.6
R = difluoromethyl, 46.6 ± 0.6, 14.3 ± 0.6
R = carbamoyl, 46.7 ± 0.6, 15.9 ± 0.6
R = 4-methoxyphenyl, 46.7 ± 0.9, 14.9 ± 0.9
R = 4-aminophenyl, 46.9 ± 0.8, 15.1 ± 0.8
R = carboxymethyl, 47.1 ± 0.6, 15.7 ± 0.6
R = trifluoromethyl, 47.5 ± 0.6, 14.1 ± 0.6
R = mercapto, 47.5 ± 0.4, 15.3 ± 0.4
R = methylthio, 47.6 ± 0.5, 15.7 ± 0.5
R = 2-thienyl, 47.6 ± 0.7, 15.2 ± 0.7
R = oxiranyl, 47.7 ± 0.6, 15.5 ± 0.6
R = hydroxy, 48.2 ± 0.4, 17.0 ± 0.4
R = methylsulfonyl, 48.2 ± 0.6, 15.8 ± 0.6
R = aminomethyl, 48.3 ± 0.5, 15.5 ± 0.5
R = acetamido, 48.5 ± 0.6, 17.3 ± 0.6
R = formyl, 48.5 ± 0.5, 16.2 ± 0.5
R = hydroxymethyl, 48.5 ± 0.5, 16.3 ± 0.5
R = acetyl, 48.7 ± 0.6, 15.9 ± 0.6
R = bromo, 48.7 ± 0.4, 15.5 ± 0.4
R = methoxymethyl, 49.0 ± 0.6, 15.1 ± 0.6
R = methoxycarbonyl, 49.4 ± 0.6, 16.4 ± 0.6
R = fluoro, 49.7 ± 0.4, 17.9 ± 0.4
R = chloro, 49.8 ± 0.4, 16.5 ± 0.4
R = ethynyl, 49.9 ± 0.5, 16.4 ± 0.5
R = dimethoxyphosphoryl, 49.9 ± 0.8, 16.6 ± 0.8
R = propynyl, 50.0 ± 0.6, 16.5 ± 0.6
R = cyano, 50.3 ± 0.5, 16.4 ± 0.5
R = dimethylamino, 50.3 ± 0.6, 16.9 ± 0.6
R = nitro, 50.3 ± 0.6, 16.1 ± 0.6
R = phosphonooxy, 50.6 ± 0.7, 20.4 ± 0.7
R = methoxy, 50.6 ± 0.5, 17.2 ± 0.5
R = dihydroxyboryl, 50.8 ± 0.6, 16.2 ± 0.6
R = methylsulfinyl, 52.0 ± 0.6, 18.3 ± 0.6
R = trifluoromethoxy, 52.1 ± 0.7, 17.4 ± 0.7